Calculated reaction energies (electronic energies, gas phase; products apart; closed-shell steps only; from a machine-learned potential, ±0.6 kcal/mol)

From CCCCC(N)NCN

| product | reaction energy (kcal/mol) | kind |
|---|---|---|
| CCCC/C=N/CN.N | 9.2 | loss of ammonia |
| C=NC(N)CCCC.N | 11.0 | loss of ammonia |
| CCCC(CN)NCN | 3.1 |  |

* * *

From C=C(F)C=C=CN=C=S

| product | reaction energy (kcal/mol) | kind |
|---|---|---|
| FC1=C/C(=C/N=C=S)C1 | -7.3 | ring closure (ring of 4) |
| FC1=C/C(=C\N=C=S)C1 | -7.4 | ring closure (ring of 4) |
| FC12C=C1C=NC(=S)C2 | 23.8 |  |
| C/C(F)=C\C#CN=C=S | -1.9 | [1,5] hydrogen shift |
| CC1(F)C=C=C=NC1=S | 49.7 |  |

* * *

From C1ON2COC1CS2

| product | reaction energy (kcal/mol) | kind |
|---|---|---|
| C1N=S2CC(CO2)O1 | -12.2 | [1,2] shift of a group |
| SCC1CON=CO1 | -10.5 |  |
| OCN1OCC=CS1 | 4.8 |  |
| OCN1OC=CCS1 | 3.7 |  |
| CC12CON(CO1)S2 | -2.1 |  |